Computed reactions and their energies (gas phase, no zero-point energy; closed-shell steps only; machine-learned potential, ±0.6 kcal/mol)

Reactant: CN(C)/C=C/N(C)C
Product: CN(C)/[C-]=C/[NH+](C)C
Reaction energy: 53.5 kcal/mol